Addition, calculated (gas phase, no zero-point energy; relative to separate molecules; closed-shell steps only; from a machine-learned potential)

barrier, reaction energy in eV
COC(=O)OCCCO.O=[O+][O-] | COC(=O)OCC(CO)OOO | 1.21 ± 0.09 | -1.94 ± 0.02
COC(=O)OCOC(C)=O.O=[O+][O-] | COC(=O)OC(OOO)OC(C)=O | 1.23 ± 0.09 | -2.09 ± 0.02
CC(=O)O.COC(=O)OCO | COC(=O)OCOC(C)(O)O | 1.66 ± 0.02 | +0.20 ± 0.02
COC(=O)OCc1ccco1.[SiH4] | COC(=O)OC[C@@H]1C=C[C@@H]([SiH3])O1 | 1.71 ± 0.04 | -0.24 ± 0.04
COC(=O)OCC(N)=O.CS | COC(O)(OCC(N)=O)SC | 1.80 ± 0.03 | +0.35 ± 0.03
Br.COC(=O)OCc1ccncc1 | COC(=O)OCC1(Br)C=CN=CC1 | 1.89 ± 0.04 | +0.46 ± 0.04
C=P.COC(=O)OCCC#N | C=POC(OC)OCCC#N | 2.20 ± 0.03 | -0.24 ± 0.03
COC(=O)OC.c1cc[nH]c1 | COC(O)(OC)n1cccc1 | 2.24 ± 0.03 | +0.32 ± 0.03
C=P.COC(=O)OCP(C)C | C=PC(O)(OC)OCP(C)C | 2.55 ± 0.03 | +0.49 ± 0.03
C#N.COC(=O)OC | COC(=O)OCC=N | 3.39 ± 0.02 | -0.36 ± 0.02